Calculated reaction energies (gas phase, electronic energies; reactants and products apart; machine-learned potential, ±0.6 kcal/mol)

C=C1C[Si]1(F)P.OC1C=CC=N1
  C[C@@]1([C@@H]2C=CC(O)=N2)C[Si@@]1(F)P   ΔE -47.8 kcal/mol
  O[C@@H]1C=C[C@@H](CC2=C[Si@@]2(F)P)N1   ΔE -28.1 kcal/mol

---

C/C=C(/C)C(=S)CC=O
  C=C/C(C)=C(\S)CC=O   ΔE 1.2 kcal/mol
  C=C(S)/C(C)=C\C.[C-]#[O+]   ΔE 1.7 kcal/mol
  C=C1C(=S)C[C@@H](O)[C@@H]1C   ΔE -11.4 kcal/mol
  C=CC1(C)OCCC1=S   ΔE 0.1 kcal/mol
  C=C1C(=S)CCOC1C   ΔE -2.7 kcal/mol
  C=C/C(C)=C(/S)CC=O   ΔE 0.6 kcal/mol
  CC1=C2C[C@@H](O[C@@H]1C)S2   ΔE 53.0 kcal/mol
  C/C=C(/C)C(=S)/C=C/O   ΔE 0.0 kcal/mol